Loss of bromide: 4 computed examples (electronic energies, gas phase; products in contact; closed-shell steps only; ±3 kJ/mol)

(barrier, reaction energy; kJ/mol)
CNC(/N=C\Br)OCP | C[NH+]1C=NC1OCP.[Br-] | 205 | +146
CSC(N)(Br)C=O | C[SH+]C(=N)C=O.[Br-] | 247 | +164
CCC(Br)(CCN)OC | CC/C(=C/C[NH3+])OC.[Br-] | 239 | +25
CCC(Br)(CCN)OC | CCC(=O)CC[NH2+]C.[Br-] | 291 | -50